Calculated relative energies of isomers, kcal/mol (electronic energies, gas phase; best shapes found; from a machine-learned potential, ±0.6 kcal/mol)

| isomer | energy |
|---|---|
| CC(=C/C=O)/C=C/N | 0.0 |
| CC1=CCO/C1=C\N | 0.4 |
| C/C(=C\C=N)CC=O | 4.7 |
| C/C(=C/C=N)CC=O | 4.8 |
| CC1C=CO/C1=C\N | 5.7 |
| C=C1CCO/C1=C\N | 5.8 |
| CC(=C=CN)CC=O | 22.5 |
| C=COC(N)C#CC | 38.2 |

| isomer | energy |
|---|---|
| CCCC(C)(N)BO | 0.0 |
| CC/C=C(\C)[BH-]([NH3+])O | 4.3 |
| CCC[BH-](O)C(C)=[NH2+] | 16.6 |
| CCCC1([NH3+])C[BH-]1O | 42.2 |

| isomer | energy |
|---|---|
| C=C1C[C@H](CP)[Si@@H](C)CS1 | 0.0 |
| CS/C(C)=C/[SiH](C)/C=C/P | 15.3 |
| CS[C@H]1CPC[C@H]2[C@@H]1[Si@@H]2C | 15.6 |
| CS/C(C)=C\[SiH](C)/C=C/P | 15.7 |
| C=C(SC)[C@@H]1[C@H](CP)[Si@H]1C | 33.0 |
| CS[C@@]1(C)[C@H]2[C@H](CP)[Si@]21C | 37.8 |

| isomer | energy |
|---|---|
| CC1=CCSN1C=O | 0.0 |
| CC(/C=C\S)=N\C=O | 5.7 |
| C/C(=N\C=O)C1CS1 | 7.4 |
| C[C@@]12C=CSN1[C@@H]2O | 25.7 |
| C=C1[C@@H]2CSN1[C@@H]2O | 39.8 |